Loss of hydrogen cyanide: 6 computed examples (electronic energies, gas phase; products apart; closed-shell steps only; from a machine-learned potential)

reaction energy, barrier in kcal/mol
- C=NC(N=S)C(=N)CF → C#N.N=C(/C=N/S)CF: -19.4 ± 2.1, 21.2 ± 2.1
- C=NC(C#N)(CC)C(=C)C → C#N.CCC(C#N)=C(C)C: -3.6 ± 0.7, 41.6 ± 0.7
- C=NOC(Cl)(CC)CC → C#N.CCC(O)(Cl)CC: -26.8 ± 0.6, 53.9 ± 0.6
- C=NOC(C)OC#CO → C#N.CC(O)OC#CO: -27.3 ± 0.6, 55.8 ± 0.6
- N=CS/N=C\F → C#N.F/C=N\S: 13.0 ± 0.4, 59.3 ± 0.4
- C/C(Cl)=C(/C)C=N → C#N.C/C=C(/C)Cl: 11.4 ± 0.5, 104.8 ± 2.1